Isomers by computed energy, kJ/mol (gas phase, no zero-point energy; best shapes found; ±3 kJ/mol)

| isomer | energy |
|---|---|
| C=C/C=C\C(=O)CCN | 0 |
| CC=C=CC(=O)CCN | 37 |
| CC=C=C/C(O)=C/CN | 70 |
| C/C=C1/C=C([O-])CC[NH2+]1 | 92 |
| CC=C=C=C(O)CCN | 126 |
| C/C=[C-]/C1[NH2+]CCC1=O | 237 |

| isomer | energy |
|---|---|
| C=CC(=O)/C(C=O)=N/CC | 0 |
| C=C/N=C(/CO)C(=O)C=C | 24 |
| C=C/N=C(/OC)C(=O)C=C | 27 |
| C=CC(=O)C1(/N=C/C)CO1 | 59 |
| CC(CC=C=O)/N=C1\CO1 | 96 |